Lowest calculated barriers found (electronic energies, gas phase; relative to separate molecules; products apart, ions in contact; closed-shell steps only; machine-learned potential)

reactant: C=[N+]=[N-].CC(=O)OC1CN1
product: C[C@@]1(O[C@H]2CN2)N=NCO1
barrier: 30.8 ± 0.7 kcal/mol
reaction energy: -9.8 ± 0.7 kcal/mol

reactant: C=[N+]=[N-].CC(=O)OC1CN1
product: C=NN=C.CC(=O)OC=N
barrier: 48.8 ± 2.1 kcal/mol
reaction energy: -18.3 ± 0.7 kcal/mol

reactant: C=[N+]=[N-].CC(=O)OC1CN1
product: C=NNC1(OC(C)=O)CN1
barrier: 59.0 ± 0.7 kcal/mol
reaction energy: -21.2 ± 0.7 kcal/mol

reactant: C=[N+]=[N-].CC(=O)OC1CN1
product: C=NN(C)C(=O)OC1CN1
barrier: 65.7 ± 0.7 kcal/mol
reaction energy: -18.0 ± 0.7 kcal/mol

* * *

reactant: C/C=C(\Br)CCCN
product: C=C(Br)CC.C=CN
barrier: 55.4 ± 0.6 kcal/mol
reaction energy: 21.8 ± 0.6 kcal/mol

reactant: C/C=C(\Br)CCCN
product: Br.CC=C=CCCN
barrier: 61.0 ± 0.6 kcal/mol
reaction energy: 33.9 ± 0.6 kcal/mol

reactant: C/C=C(\Br)CCCN
product: C=CC/C(Br)=C/C.N
barrier: 72.3 ± 0.6 kcal/mol
reaction energy: 16.0 ± 0.6 kcal/mol

reactant: C/C=C(\Br)CCCN
product: C/C=C\C(Br)CCN
barrier: 74.7 ± 0.6 kcal/mol
reaction energy: 2.0 ± 0.6 kcal/mol

reactant: C/C=C(\Br)CCCN
product: C/C=C(\Br)CC.C=N
barrier: 107.1 ± 0.6 kcal/mol
reaction energy: 22.2 ± 0.6 kcal/mol

* * *

reactant: C=CN(C)C.O=C(O)C1CN1
product: C[C@@H](OC(=O)[C@@H]1CN1)N(C)C
barrier: 12.6 ± 0.8 kcal/mol
reaction energy: -17.7 ± 0.8 kcal/mol

reactant: C=CN(C)C.O=C(O)C1CN1
product: CN(C)CCOC(=O)C1CN1
barrier: 47.8 ± 0.8 kcal/mol
reaction energy: -9.4 ± 0.8 kcal/mol

* * *

reactant: C1CC(C2CN2)C1.C=CC=C
product: C/C=C\CC1(C2CCC2)CN1
barrier: 61.6 ± 0.8 kcal/mol
reaction energy: -24.1 ± 0.8 kcal/mol

* * *

reactant: CC1(F)NC1=S.O=C1C=NP1
product: C[C@@]1(F)N=C1S[C@@H]1NPC1=O
barrier: 1.6 ± 0.8 kcal/mol
reaction energy: -25.7 ± 0.8 kcal/mol

* * *

reactant: BO.COCC1CN1
product: CNC(BO)COC
barrier: 46.6 ± 0.6 kcal/mol
reaction energy: -34.9 ± 0.6 kcal/mol

reactant: BO.COCC1CN1
product: BOC(CN)COC
barrier: 52.5 ± 0.6 kcal/mol
reaction energy: -26.3 ± 0.6 kcal/mol

* * *

reactant: O=[O+][O-].SC1CN1
product: O=[O+]O.[S-]C1CN1
barrier: 13.6 ± 2.1 kcal/mol
reaction energy: -4.2 ± 2.1 kcal/mol

reactant: O=[O+][O-].SC1CN1
product: SC1=[NH+]C1.[O-]OO
barrier: 22.4 ± 2.1 kcal/mol
reaction energy: 15.9 ± 2.1 kcal/mol

* * *

reactant: C=C/C=C/OC.FC1CN1
product: C/C=C\[C@@H](OC)[C@]1(F)CN1
barrier: 53.6 ± 0.7 kcal/mol
reaction energy: -22.4 ± 0.7 kcal/mol

reactant: C=C/C=C/OC.FC1CN1
product: C/C=C\[C@@H](OC)[C@H]1N[C@H]1F
barrier: 55.2 ± 0.7 kcal/mol
reaction energy: -18.4 ± 0.7 kcal/mol

reactant: C=C/C=C/OC.FC1CN1
product: CO/C=C/[C@@H]1CC[C@@H](F)N1
barrier: 60.2 ± 2.1 kcal/mol
reaction energy: -50.7 ± 0.7 kcal/mol

reactant: C=C/C=C/OC.FC1CN1
product: COC/C=C\CC1(F)CN1
barrier: 61.6 ± 0.7 kcal/mol
reaction energy: -19.7 ± 0.7 kcal/mol

reactant: C=C/C=C/OC.FC1CN1
product: C=C[C@@H]1[C@@H](F)CN[C@H]1OC
barrier: 61.7 ± 2.1 kcal/mol
reaction energy: -43.9 ± 0.7 kcal/mol

reactant: C=C/C=C/OC.FC1CN1
product: C=C[C@@H](COC)[C@]1(F)CN1
barrier: 70.3 ± 2.1 kcal/mol
reaction energy: -19.2 ± 0.7 kcal/mol